Isomers by computed energy, eV (gas phase, no zero-point energy; best shapes found; from a machine-learned potential, ±0.016 eV)

| isomer | energy |
|---|---|
| C#CC[C@@H]1CC[C@@H](C)O1 | 0.00 |
| C[C@@H]1C=C=C[C@@H](O)CC1 | 0.30 |
| C#CCC(O)CCC=C | 0.53 |